Lowest calculated barriers found (gas phase, no zero-point energy; reactants and products apart; closed-shell steps only; ±3 kJ/mol)

C=C(Br)N(C)C.CC1(Cl)CON1

| product | barrier (kJ/mol) | reaction energy (kJ/mol) | kind |
|---|---|---|---|
| CC1=NOC1.CN(C)C(C)(Cl)Br | 61 | -57 |  |


CC#CCOC(Cl)ON

| product | barrier (kJ/mol) | reaction energy (kJ/mol) | kind |
|---|---|---|---|
| C=C=CC.NOC(=O)Cl | 202 | -33 |  |
| CC#CCOC(=O)Cl.N | 316 | -199 | loss of ammonia |


N#CCC(=O)/C=C(\O)c1ccncc1

| product | barrier (kJ/mol) | reaction energy (kJ/mol) | kind |
|---|---|---|---|
| N#CC/C(O)=C/C(=O)c1ccncc1 | 14 | 1 | [1,5] hydrogen shift |


Cc1cc(Br)sc1C

| product | barrier (kJ/mol) | reaction energy (kJ/mol) | kind |
|---|---|---|---|
| CC(=S)C(C)=C=CBr | 441 | 174 |  |